Isomers, calculated energies in kJ/mol (gas phase, no zero-point energy; best shapes found; ±2 kJ/mol)

| isomer | energy |
|---|---|
| CC(=N)OCCF | 0 |
| CC(=N)C(O)CF | 3 |
| C=C(N)C(O)CF | 22 |
| C[C@@]1(N)O[C@H]1CF | 67 |

| isomer | energy |
|---|---|
| NCc1ccon1 | 0 |
| NCN=C=CC=O | 4 |
| NC1N/C1=C\C=O | 66 |
| C1=CC2(CN2)NO1 | 187 |